Isomers, calculated energies in eV (gas phase, electronic energies; best shapes found)

N[C@H]1OCC[C@H](F)O1  0.00
NCOC(F)CC=O  0.49 ± 0.02
C=NOCCC(O)F  1.87 ± 0.02
FC1CCONCO1  1.99 ± 0.02
C=CC(F)OCNO  2.51 ± 0.02
OCNOC/C=C/F  2.79 ± 0.02

---

O=CC1CCC=CN1  0.00
OCC1=NC=CCC1  0.05 ± 0.02
OCC1=CCCC=N1  0.21 ± 0.02
OC[C@H]1N=C[C@H]2C[C@H]21  0.61 ± 0.02
OCC1=CCC2CN12  1.08 ± 0.02
C=C/C=N\C(=C)CO  1.12 ± 0.02

---

C[Si@]1(O)C[C@@H](Cl)CS1  0.00
C[Si@H]1O[C@](C)(Cl)CS1  0.73 ± 0.02
C[Si@H]1OC[C@@H](Cl)CS1  0.98 ± 0.02
C=C(Cl)CS[SiH](C)O  1.28 ± 0.02
C[SiH](O)SC/C=C\Cl  1.30 ± 0.02
C=C[C@H](Cl)S[Si@H](C)O  1.48 ± 0.02

---

C=C=C1CN(O)N=C1CC  0.00
C=C=C(C)/C(CC)=N\N=O  0.50 ± 0.03
C=C=C1CN([O-])[NH+]=C1CC  1.44 ± 0.09